Calculated reactions, lowest barriers found (electronic energies, gas phase; closed-shell steps only; from a machine-learned potential)

From C=N[C@H]1COC[C@@H]2C[C@@H]21

| product | reaction energy (kcal/mol) | barrier (kcal/mol) | kind |
|---|---|---|---|
| C=NC1C=C(C)COC1 | -10 ± 1 | 69 ± 2 |  |
| C=NC1COCC(=C)C1 | -9 ± 1 | 70 ± 2 |  |
| C=NC1=CC(C)COC1 | -12 ± 1 | 80 ± 1 |  |

From S=C1C2C=NP1C2

| product | reaction energy (kcal/mol) | barrier (kcal/mol) | kind |
|---|---|---|---|
| S=C=P1=NC=CC1 | 23 ± 2 | 25 ± 1 | ring opening |
| S=C1C=CN=PC1 | -15 ± 1 | 32 ± 1 |  |
| S=C1CC=CN=P1 | -9 ± 1 | 47 ± 1 |  |